Calculated relative energies of isomers, kcal/mol (electronic energies, gas phase; best shapes found; from a machine-learned potential)

isomer,energy
C=C1CC/C1=C1/OCC1=S,0
C=C1CC=C1C1=C(S)CO1,11 ± 1
C=C1CC/C1=C1/O[C@H]2S[C@@H]12,12 ± 1
C=C1CC/C1=C1\SC12CO2,23 ± 1
C=C1CC/C1=C(/[O-])C1=[S+]C1,24 ± 2

---

isomer,energy
CSCC(C)(C)C#N,0
C/N=C1\SCC1(C)C,9 ± 1
[CH2-][S+]1CC(C)(C)C1=N,59 ± 1

---

isomer,energy
CS(=O)c1ccc(O)cc1,0
CSC1=CC=C(O)C1C=O,12 ± 1
CS(=O)C1=CCC(=O)C=C1,19 ± 1
[CH2-][S+](O)c1ccc(O)cc1,29 ± 1

---

isomer,energy
C=C(C#CC)SS/N=C/C,0
CC1=C=C2CC(C)N(S1)S2,15 ± 2
CC#CC(=S)CC(C)N=S,19 ± 2

---

isomer,energy
C[C@@H]1C[C@H](N)[C@H](O)CC1=N,0
C[C@@]12C[C@H](N)[C@@H](C[C@@H]1N)O2,4 ± 1
C=C1C[C@H](N)[C@H](O)C[C@@H]1N,8 ± 1
C=C(C=N)C[C@H](N)[C@@H](C)O,23 ± 1
C=C(CC=N)C(N)CCO,31 ± 1

---

isomer,energy
CS(=O)(=O)c1ccc(N)cc1,0
CS(=O)(=O)C1=CCC(=N)C=C1,29 ± 1
C=S(=O)(O)c1ccc(N)cc1,49 ± 1

---

isomer,energy
CCCC(=O)/N=C/P(C)C,0
CCC/C(O)=N/C1CP1C,10 ± 1
CC/C=C(O)/N=C/P(C)C,14 ± 1
CC/C=C([O-])/[NH+]=C/P(C)C,28 ± 1

---

isomer,energy
CC1N=C[SiH2]O1,0
CC(=O)/N=C\[SiH3],32 ± 1
C/C(O)=N/C=[SiH2],53 ± 1

---

isomer,energy
CC(=O)/N=C/CC(=O)O,0
CC(=O)/N=C/C=C(O)O,17 ± 1
C=C([O-])/[NH+]=C/CC(=O)O,30 ± 1

---

isomer,energy
CC(=O)Oc1ccc(C=[N+]=[N-])cc1,0
CC(=O)Oc1ccc(C2N=N2)cc1,10 ± 1
CC(=O)OC1=CC2N=NC=C2C=C1,20 ± 1
CC(=O)OC1=C[C@H]2N3N=C[C@]23C=C1,59 ± 1